Easiest reactions found, calculated (electronic energies, gas phase; reactants and products apart; from a machine-learned potential, ±0.03 eV)

COCOCS(C)(=O)=O.F

| product | barrier (eV) | reaction energy (eV) | kind |
|---|---|---|---|
| COCOCS(C)(=O)(O)F | 1.74 | 1.70 | addition |
| COCOCF.CS(=O)O | 2.09 | 0.42 |  |
| CF.COCOCS(=O)O | 3.76 | 0.98 |  |